Reactions found by calculation (gas phase, electronic energies; products apart; closed-shell steps only)

F[C:1]12[CH2:2][N:3]1[NH:4]2 → F[C:1]([N:3]=[CH2:2])=[NH:4] (rearrangement): broken C1–C2, N3–N4; ΔE = -2.65 ± 0.02 eV   activation energy 0.78 ± 0.02 eV

F[C:1]12N[N:3]1[CH2:2]2 → F[C:1]N[N:3]=[CH2:2] (rearrangement): broken C1–C2, C1–N3; ΔE = -0.29 ± 0.02 eV   activation energy 1.76 ± 0.02 eV

F[C:1]12C[N:2]1[NH:3]2 → F[C:1]1=[N:3][NH:2]C1 (rearrangement): broken C1–N2, N3–H4; formed N2–H4; ΔE = -1.18 ± 0.02 eV   activation energy 2.07 ± 0.02 eV

N1[C:2]2([F:1])[CH2:3][N:4]12 → N1[C:2]([CH2:3][F:1])=[N:4]1 (rearrangement): broken F1–C2, C3–N4; formed F1–C3; ΔE = -0.36 ± 0.02 eV   activation energy 2.77 ± 0.09 eV


FC#CC1=C(F)[CH2:1][O:2]1 → FC#CC(C(F)=[CH2:1])=[O:2] (ring opening): broken C1–O2; ΔE = -1.32 ± 0.02 eV   activation energy 1.25 ± 0.02 eV

FC#CC1=[C:1](F)[CH2:2]O1 → FC#C[C-]1[O+]=[CH:2][CH:1]1F ([1,2] hydrogen shift): broken C2–H3; formed C1–H3; ΔE = +1.92 ± 0.09 eV   activation energy 2.83 ± 0.02 eV

FC#C[C:1]1=[C:2](F)[CH2:3][O:4]1 → FC#C[C:1]#[C:2]F.[CH2:3]=[O:4] (retro-[2+2] cycloaddition): broken C1–O4, C2–C3; ΔE = +1.29 ± 0.02 eV   activation energy 3.14 ± 0.02 eV

FC1=[C:2](C#[C:1]F)[O:3]C1 → FC1=[C:2]=C=[C:1](F)[O:3]C1 ([1,3] shift of a group): broken C2–O3; formed C1–O3; ΔE = +0.32 ± 0.02 eV   activation energy 3.18 ± 0.02 eV

FC1=C(C#[C:1]F)O[CH2:2]1 → FC1=[CH:2]OC1=C=[CH:1]F ([1,5] hydrogen shift): broken C2–H3; formed C1–H3; ΔE = -0.36 ± 0.02 eV   activation energy 3.25 ± 0.03 eV


C=C(F)[C:1](C)(C(C)=[O:4])[O:2][CH2:3]C → C=C(F)/[C:1](C)=C(\C)[OH:4].C[CH:3]=[O:2] (loss of acetaldehyde): broken C1–O2, C3–H5; formed O4–H5; ΔE = +0.54 ± 0.03 eV   activation energy 2.56 ± 0.03 eV

CCO[C:2](C)(C(F)=[CH2:1])[C:3](=O)[CH3:4] → CCO/[C:2](C)=C(/F)[CH3:1].O=[C:3]=[CH2:4] (loss of ketene): broken C2–C3, C4–H5; formed C1–H5; ΔE = +1.09 ± 0.03 eV   activation energy 2.98 ± 0.03 eV

C=C(F)C(C)(C(C)=O)[O:1][CH2:2][CH3:3] → C=C(F)C(C)(C(C)=O)[OH:1].[CH2:2]=[CH2:3] (loss of ethylene): broken O1–C2, C3–H4; formed O1–H4; ΔE = +0.61 ± 0.03 eV   activation energy 3.01 ± 0.03 eV

C=C(F)[C:1](C)(OCC)[C:2](=O)[CH3:3] → C=C(F)[CH:1](C)OCC.O=[C:2]=[CH2:3] (loss of ketene): broken C1–C2, C3–H4; formed C1–H4; ΔE = +1.15 ± 0.03 eV   activation energy 3.91 ± 0.03 eV


CC(=C=N[SH:1])C#[C:2]O → CC(=C=[CH:2]O)C#[N+][S-:1] ([1,6] hydrogen shift): broken S1–H3; formed C2–H3; ΔE = -0.80 ± 0.02 eV   activation energy 1.47 ± 0.02 eV

C[C:1](=C=N[SH:2])C#CO → C[CH:1](C#CO)C#[N+][S-:2] ([1,4] hydrogen shift): broken S2–H3; formed C1–H3; ΔE = -0.26 ± 0.02 eV   activation energy 1.84 ± 0.02 eV

CC(=C=[N:1]S)C#C[OH:2] → CC(=C=[NH+:1]S)C#C[O-:2] ([1,6] hydrogen shift): broken O2–H3; formed N1–H3; ΔE = +0.40 ± 0.03 eV   activation energy 1.90 ± 0.02 eV

CC(C#CO)=[C:1]=N[SH:2] → C/C(C#CO)=[CH:1]/N=[S:2] ([1,3] hydrogen shift): broken S2–H3; formed C1–H3; ΔE = -0.06 ± 0.09 eV   activation energy 2.24 ± 0.02 eV

CC(=C=NS)C#[C:1][OH:2] → CC(=C=[CH:1][O-:2])C#[N+]S ([1,2] hydrogen shift): broken O2–H3; formed C1–H3; ΔE = +0.87 ± 0.02 eV   activation energy 2.50 ± 0.02 eV


OC1OC[CH:4]=[C:3]1S[S:2][NH2:1] → OC1OC[CH2:4][C:3]12S[S:2]2=[NH:1] (rearrangement): broken N1–H5; formed S2–C3, C4–H5; ΔE = +0.97 ± 0.03 eV   activation energy 1.71 ± 0.03 eV

NSSC1=CC[O:1][CH:2]1[OH:3] → NSS/C(=C/C[OH:1])[CH:2]=[O:3] (rearrangement): broken O1–C2, O3–H4; formed O1–H4; ΔE = +0.43 ± 0.03 eV   activation energy 1.84 ± 0.03 eV

NSS[C:1]1=[CH:2]COC1[OH:3] → NSS[C@:1]12[C@H](OC[CH2:2]1)[O:3]2 (rearrangement): broken O3–H4; formed C1–O3, C2–H4; ΔE = +0.52 ± 0.03 eV   activation energy 2.65 ± 0.03 eV

NSSC1=C[CH2:1]O[CH:2]1[OH:3] → NSSc1c[cH:1]o[cH:2]1.[OH2:3] (loss of water): broken C1–H4, C2–O3; formed O3–H4; ΔE = +0.07 ± 0.03 eV   activation energy 2.91 ± 0.03 eV

NSSC1=[CH:1]CO[CH:2]1[OH:3] → NSSC1=[CH:2]OC[CH:1]1[OH:3] ([1,3] shift of a group): broken C2–O3; formed C1–O3; ΔE = +0.19 ± 0.03 eV   activation energy 3.08 ± 0.03 eV


FC(=[O:1])[O:2][CH2:3][CH2:4]Cl → Cl[CH:4]=[CH2:3].FC([OH:1])=[O:2] (fragmentation): broken O2–C3, C4–H5; formed O1–H5; ΔE = +0.69 ± 0.02 eV   activation energy 2.17 ± 0.02 eV

O=C(F)O[CH2:1][CH2:2][Cl:3] → O=C(F)O[CH:1]=[CH2:2].[ClH:3] (loss of hydrogen chloride): broken C1–H4, C2–Cl3; formed Cl3–H4; ΔE = +0.79 ± 0.02 eV   activation energy 3.00 ± 0.02 eV

F[C:2](=[O:1])[O:3][CH2:4]CCl → ClC[CH:4]=[O:3].F[C:2][OH:1] (fragmentation): broken C2–O3, C4–H5; formed O1–H5; ΔE = +2.97 ± 0.02 eV   activation energy 4.85 ± 0.02 eV


C/C([O-])=[CH:1]\C(=O)CS(=O)(=O)[CH3:2] → CC(=O)[CH2:1]C(=O)CS(=O)([O-])=[CH2:2] ([1,5] hydrogen shift): broken C2–H3; formed C1–H3; ΔE = +1.19 ± 0.04 eV   activation energy 1.56 ± 0.03 eV

C/C([O-])=C\C(=O)CS(=O)([CH3:1])=[O:2] → C/C([O-])=C\C(=O)CS(=O)(=[CH2:1])[OH:2] ([1,3] hydrogen shift): broken C1–H3; formed O2–H3; ΔE = +2.14 ± 0.04 eV   activation energy 2.71 ± 0.03 eV

C/C([O-])=[CH:1]\C(=O)C[S:2](=O)(=O)[CH3:3] → CC(=O)[CH:1](C(=O)C[S:2](=O)[O-])[CH3:3] ([1,4] shift of a group): broken S2–C3; formed C1–C3; ΔE = -0.34 ± 0.03 eV   activation energy 2.72 ± 0.03 eV


CC[C:2]1(N=[CH2:1])CCC[N:3]1[CH3:4] → CC/[C:2](CCC[N:3]=[CH2:4])=N\[CH3:1] (rearrangement): broken C2–N3, C4–H5; formed C1–H5; ΔE = +0.30 ± 0.03 eV   activation energy 1.62 ± 0.03 eV